Computed reactions, easiest found (gas phase, electronic energies; relative to separate molecules; closed-shell steps only)

# C=CCON.CC1CC=N1
* CC1=NC(CCCON)C1, activation energy 30.7 ± 0.7 kcal/mol   reaction energy -32.1 ± 0.7 kcal/mol  (addition)
* CC1=N[C@H]([C@@H](C)CON)C1, activation energy 31.1 ± 0.7 kcal/mol   reaction energy -32.7 ± 0.7 kcal/mol  (addition)
* C[C@H]1C=CN1[C@H](C)CON, activation energy 42.8 ± 0.7 kcal/mol   reaction energy -15.2 ± 0.7 kcal/mol  (addition)

# C[Si](C)(C)C[C@](N)(C#N)[C@H]1CO1
* CC(=O)C(N)(C#N)C[Si](C)(C)C, activation energy 62.1 ± 2.2 kcal/mol   reaction energy -27.9 ± 0.8 kcal/mol
* C[Si](C)(C)CC([NH3+])(C#N)[C-]1CO1, activation energy 70.7 ± 0.8 kcal/mol   reaction energy 66.5 ± 0.9 kcal/mol  ([1,3] hydrogen shift)
* C[Si](C)(C)OC[C@H]1C[C@]1(N)C#N, activation energy 73.7 ± 0.9 kcal/mol   reaction energy -31.1 ± 0.8 kcal/mol
* C[Si](C)(C)C[C@]1(N)[C]N[C@H]2O[C@H]21, activation energy 93.5 ± 0.8 kcal/mol   reaction energy 38.5 ± 0.8 kcal/mol